Calculated reactions (gas phase, electronic energies; relative to separate molecules)

**C=C1COC1Cl.CC#CN=C=O**
→ C=C=C(C[C@H]1CO[C@@H]1Cl)N=C=O: Ea = 31.2 ± 0.8 kcal/mol
→ C/C=C(/CC1=C(Cl)OC1)N=C=O: Ea = 38.8 ± 0.8 kcal/mol
→ CC#C[C@]1(COC#N)CO[C@H]1Cl: Ea = 67.4 ± 0.8 kcal/mol
**O=C=N[C@]1(F)C[C@@H]1S**
→ O=C/N=C(/F)CC=S: Ea = 37.0 ± 0.6 kcal/mol
→ O=C1N=C(F)CC1S: Ea = 49.9 ± 0.6 kcal/mol
→ O=C1CC(S)C(F)=N1: Ea = 53.7 ± 0.6 kcal/mol
→ O=C1N[C@]2(F)C[C@@H]2S1: Ea = 55.5 ± 0.6 kcal/mol
→ CC(F)(C=S)N=C=O: Ea = 58.9 ± 2.1 kcal/mol
→ N=C(F)CC=S.[C-]#[O+]: Ea = 66.8 ± 2.1 kcal/mol
→ F.O=C=NC1=C(S)C1: Ea = 76.5 ± 0.6 kcal/mol
→ F.O=C=NC1=CC1S: Ea = 76.6 ± 0.6 kcal/mol